Loss of hydrogen chloride: 16 computed examples (gas phase, electronic energies; products apart; closed-shell steps only)

(reaction energy, barrier; kJ/mol)
S=C(Cl)C[C@]12C[C@H]1N2 | Cl.S=C=C[C@]12C[C@H]1N2 | 88 ± 2 | 207 ± 3
C=C(Cl)/C=C\Cl | C=C=C=CCl.Cl | 160 ± 2 | 331 ± 2
O=C1[C@H](Cl)N[C@@H]2C[C@H]12 | Cl.O=C1C=N[C@@H]2C[C@H]12 | 49 ± 2 | 106 ± 2
CC1C=NC(Cl)(Cl)N1 | CC1C=NC(Cl)=N1.Cl | 22 ± 2 | 95 ± 2
C=C/C=C/Cl | C#CC=C.Cl | 132 ± 2 | 326 ± 2
COCC(Cl)(OC)OCBr | CO/C=C(\OC)OCBr.Cl | 107 ± 3 | 136 ± 3
C=C(Cl)/C=C\Br | C=C=C=CBr.Cl | 156 ± 2 | 328 ± 2
C[C@H]1NN[C@H](Cl)C(ON)=C1Br | CC1NN=CC(ON)=C1Br.Cl | 32 ± 3 | 91 ± 3
C=C1C(=S)CCC1Cl | C=C1C=CCC1=S.Cl | 58 ± 2 | 228 ± 2
COC(F)(OC)OCCl | COC1(F)OCCO1.Cl | -7 ± 3 | 290 ± 3
C=CC(Cl)OC(=O)CB(O)O | C=C=COC(=O)CB(O)O.Cl | 137 ± 3 | 261 ± 3
C=C(C)/C=C(/N)Cl | C=C(C)C=C=N.Cl | 83 ± 2 | 167 ± 2
CC(=N)C(Cl)/N=C(/C)O | CC(=N)/C=N/C(C)=O.Cl | 42 ± 3 | 61 ± 3
C[C@]1(Cl)C[C@@H](N)S1 | CC(=S)CC=N.Cl | 70 ± 2 | 90 ± 2
CC[C@H](N)[C@@H](Cl)CC | C/C=C/C(N)CC.Cl | 82 ± 2 | 219 ± 2
C=C([SiH3])/C=C/Cl | C#CC(=C)[SiH3].Cl | 127 ± 2 | 322 ± 2